Computed reactions, easiest found (electronic energies, gas phase; reactants and products apart; closed-shell steps only)

# CN=C=NCN(C)C=N

| product | barrier (kcal/mol) | reaction energy (kcal/mol) | kind |
|---|---|---|---|
| C/N=C1/[N-]CN(C)C=[NH+]1 | 18.2 ± 0.6 | 16.6 ± 0.6 | ring closure (ring of 6) |
| C=N/C=N/C.C=NC=N | 57.4 ± 0.6 | 31.9 ± 0.6 |  |
| C=N/C=N\C.C=NC=N | 57.7 ± 0.6 | 32.7 ± 0.6 |  |
| C#N.CN=C=NCNC | 67.1 ± 0.6 | 18.3 ± 0.6 | loss of hydrogen cyanide |
| C=N/C=N/C.CN=C=N | 70.1 ± 0.7 | 24.9 ± 0.6 |  |
| C/N=C1/N=CN(C)CN1 | 80.3 ± 0.7 | -11.3 ± 0.6 |  |
| C/N=C1/NCN(C)C1=N | 93.8 ± 0.6 | -13.6 ± 0.6 |  |

---

# C=NN[C@H]1C[C@@H]1[C@@H](C)S

| product | barrier (kcal/mol) | reaction energy (kcal/mol) | kind |
|---|---|---|---|
| C=N/N=C/CCC(C)S | 61.7 ± 2.1 | -13.4 ± 0.6 |  |

---

# CC(C)=CPO.CN(N)C(=O)Br

| product | barrier (kcal/mol) | reaction energy (kcal/mol) | kind |
|---|---|---|---|
| CC(C)=CPOC(O)(Br)N(C)N | 35.4 ± 0.8 | 3.5 ± 0.8 | addition |

---

# CSC=C=C(S)Br

| product | barrier (kcal/mol) | reaction energy (kcal/mol) | kind |
|---|---|---|---|
| Br.CSC=C=C=S | 30.1 ± 0.5 | 8.1 ± 0.6 | loss of hydrogen bromide |
| CS/C=C/C(=S)Br | 40.7 ± 0.5 | -23.5 ± 0.5 | [1,3] hydrogen shift |
| CS/C=C\C(=S)Br | 42.7 ± 0.5 | -22.3 ± 0.5 | [1,3] hydrogen shift |
| C#CC(S)Br.C=S | 50.7 ± 0.5 | 33.8 ± 0.5 |  |
| C#CC(S)(Br)SC | 62.2 ± 2.1 | 8.6 ± 0.5 | [1,3] shift of a group |

---

# C=CCSC(C)(N)Cl

| product | barrier (kcal/mol) | reaction energy (kcal/mol) | kind |
|---|---|---|---|
| C=CCSC(C)=N.Cl | 18.3 ± 0.6 | 9.0 ± 0.6 | loss of hydrogen chloride |
| C[C@H]1CS[C@](C)(Cl)N1 | 59.6 ± 0.6 | -18.1 ± 0.6 |  |
| CC1(Cl)NCCCS1 | 67.5 ± 0.6 | -17.1 ± 0.6 |  |
| C=CCSC(=C)Cl.N | 76.1 ± 0.6 | 19.8 ± 0.6 | loss of ammonia |

---

# CN=C=C(C)C(O)CN

| product | barrier (kcal/mol) | reaction energy (kcal/mol) | kind |
|---|---|---|---|
| C/N=C(O)/C(C)=C\CN | 58.1 ± 0.6 | -15.3 ± 0.6 | [1,3] shift of a group |
| C/N=C\C(C)=C\O.C=N | 60.2 ± 0.6 | 17.9 ± 0.6 |  |
| CC=C=NC.NCC=O | 68.5 ± 0.6 | 17.2 ± 0.6 |  |
| CN.CN=C=C(C)C=O | 91.3 ± 0.7 | 10.4 ± 0.6 | loss of methylamine |